Isomers by computed energy, kcal/mol (gas phase, electronic energies; best shapes found)

CCC(C=O)C(=O)C=O < CCCC(=C=O)OC=O < CCC(C=O)C(O)=C=O < CC[C@H]1C(=C=O)O[C@H]1O
0.0, 9.5 ± 0.4, 16.5 ± 0.4, 32.8 ± 0.4

---

C/C=C(\N)C(CN)CCO < CCC(N)/C(=C\CO)CN < C[C@H]1[C@H](N)[C@]1(CN)CCO
0.0, 5.6 ± 0.7, 10.7 ± 0.7

---

CCOSN(S)CCC(C)S < CCON(CCC(C)S)SS < CCO[NH+](CCC(C)S)S[S-]
0.0, 8.9 ± 0.8, 28.9 ± 0.8

---

C=CC1=C(C)C=C[SiH2]1 < C=C1C=C[SiH2]/C1=C/C < C=C[C@]12C[C@H]1C=C[SiH2]2 < C/C=C1\[SiH]=CC=C1C < C=CC1=[SiH]CC=C1C < C=CC1=[SiH]C=CC1C < C=CC1[SiH]=CC=C1C
0.0, 2.0 ± 0.6, 11.9 ± 0.6, 18.5 ± 0.6, 20.6 ± 0.6, 22.4 ± 0.6, 25.4 ± 0.6